Calculated reactions (gas phase, electronic energies; relative to separate molecules; closed-shell steps only)

CCN(C)/C(C)=C1\CC1N

| product | barrier (kJ/mol) | kind |
|---|---|---|
| C=C.CN/C(C)=C1\CC1N | 313 ± 3 | loss of ethylene |
| C/C=C1/CC1N.C/C=N\C | 395 ± 9 |  |

* * *

NCC1=C[C@@H]2CC[C@H]1C2

| product | barrier (kJ/mol) | kind |
|---|---|---|
| C=C.NCC1=CCC=C1 | 204 ± 3 | retro-[4+2] cycloaddition |
| C1C[C@H]2C[C@@H]1C[C@@]21CN1 | 317 ± 3 |  |

* * *

CO[C@@H](C)[C@](N)(O)[SiH3]

| product | barrier (kJ/mol) | kind |
|---|---|---|
| COC(C)C(=O)[SiH3].N | 177 ± 2 | loss of ammonia |

* * *

C[C@@H]1O[C@H](C)/C1=C/S

| product | barrier (kJ/mol) | kind |
|---|---|---|
| C[C@@H]1O[C@H](C)[C@@H]1C=S | 243 ± 2 | [1,3] hydrogen shift |
| C=C/C(=C\S)C(C)O | 263 ± 2 |  |
| C=C/C(=C/S)C(C)O | 264 ± 2 |  |
| CC=C=CS.CC=O | 302 ± 2 | retro-[2+2] cycloaddition |

* * *

O=C=C=NC1COC1

| product | barrier (kJ/mol) | kind |
|---|---|---|
| C1=COC1.N#CC=O | 127 ± 3 |  |
| [O-]C1=C=[N+]=CCOC1 | 167 ± 2 | [1,4] shift of a group |

* * *

CC(=C=S)[C@@H](C)[C@H](O)F

| product | barrier (kJ/mol) | kind |
|---|---|---|
| CC1=C(S)O[C@H](F)[C@@H]1C | 154 ± 3 |  |
| CC(=C=S)C(C)C=O.F | 189 ± 3 | loss of hydrogen fluoride |
| C/C(=C\[S-])C(C)C(=[OH+])F | 210 ± 9 | [1,4] hydrogen shift |
| CC(=C=S)/C(C)=C/O.F | 246 ± 3 | loss of hydrogen fluoride |
| C[C@@H]1C(=S)[C@@H]1C.O=CF | 255 ± 3 |  |
| CC(=C=S)/C(C)=C\F.O | 339 ± 3 | loss of water |
| CCC(C)=C=S.O=CF | 376 ± 3 |  |

* * *

COC1[SiH2][NH+]1[BH2-]C(C)(O)CN

| product | barrier (kJ/mol) | kind |
|---|---|---|
| COC[SiH2]NBC(C)(O)CN | 121 ± 3 |  |

* * *

C/C=C\P(C)C.FN1CC1=S

| product | barrier (kJ/mol) | kind |
|---|---|---|
| C[C@@H]1[C@H](P(C)C)N1CC(F)=S | 123 ± 4 |  |
| CC(CP(C)C)SC1=CN1F | 123 ± 3 | addition |